Computed activation energies (gas phase, no zero-point energy; relative to separate molecules; closed-shell steps only; from a machine-learned potential)

CC#CSC(=O)C1(C)CC1

| product | barrier (kcal/mol) | kind |
|---|---|---|
| CC#COC(=S)C1(C)CC1 | 59.6 ± 0.7 | [1,3] shift of a group |
| CC1[C]SC(=O)C2(CC2)C1 | 71.6 ± 0.7 |  |
| C=C(C)CSC#CC.[C-]#[O+] | 73.4 ± 0.7 | loss of carbon monoxide |
| C=C/C(C)=C(\O)SC#CC | 77.5 ± 0.7 |  |

---

CC(O)(O)SS.CC1(C)OC1=S

| product | barrier (kcal/mol) | kind |
|---|---|---|
| CC(O)(O)SSC(C)(C)C(=O)S | 10.9 ± 0.9 |  |

---

C=C(P)C1=C(Cl)CCO1

| product | barrier (kcal/mol) | kind |
|---|---|---|
| C=C([PH-])C1=[O+]CCC1Cl | 54.5 ± 2.1 | [1,4] hydrogen shift |
| ClC1=C(C2CP2)OCC1 | 55.5 ± 2.1 |  |
| CC(=P)C1=C(Cl)CCO1 | 62.1 ± 0.6 | [1,3] hydrogen shift |
| C=C(P)C(=O)/C(Cl)=C\C | 69.7 ± 0.6 |  |
| C/C(P)=C1/OCC=C1Cl | 87.1 ± 0.6 | [1,5] hydrogen shift |

---

C[C@@H]1S[C@@H]1S.O=NC1=COC1

| product | barrier (kcal/mol) | kind |
|---|---|---|
| C[C@@H]1S[C@@H]1S[C@@H]1OC/C1=[NH+]\[O-] | 15.4 ± 0.8 | addition |
| C[C@@H]1S[C@@]1(S)ON=C1COC1 | 41.6 ± 2.2 | addition |

---

C[BH-](Cl)C(=[OH+])C(C)(C)N

| product | barrier (kcal/mol) | kind |
|---|---|---|
| CB(Cl)C(O)C(C)(C)N | 6.3 ± 0.6 | [1,2] hydrogen shift |
| C.CC1(C)[NH2+][BH-](Cl)C1=O | 27.8 ± 0.7 | loss of methane |

---

C[C@@H]1NNC(C)(C)[C@@H]1C

| product | barrier (kcal/mol) | kind |
|---|---|---|
| C.CC1C=NNC1(C)C | 85.3 ± 2.1 | loss of methane |

---

CC1=C[C@@H]2C[C@H](F)C=C1[C@@H]2C

| product | barrier (kcal/mol) | kind |
|---|---|---|
| CC1=C([C@H]2C[C@@H]2F)[C@H](C)C=C1 | 45.4 ± 2.1 | [1,5] shift of a group |
| CC1=C2C[C@@H](F)[C@H]3[C@@H]1[C@H]3[C@H]2C | 71.6 ± 0.8 |  |

---

O=C1C=C(Cl)C1.OC12CCN1C2

| product | barrier (kcal/mol) | kind |
|---|---|---|
| O=C1CC(Cl)(OC23CCN2C3)C1 | 47.3 ± 0.9 | addition |
| C=C(Cl)CC(=O)OC12CCN1C2 | 51.2 ± 0.9 |  |

---

C=C1NC(=O)C(=C=O)CS1

| product | barrier (kcal/mol) | kind |
|---|---|---|
| C=C1N=C(O)C(=C=O)CS1 | 41.1 ± 0.7 | [1,3] hydrogen shift |
| C=C=NC(=O)C(=C=O)CS | 73.3 ± 0.7 |  |
| C=C(N=C=O)SCC=C=O | 82.9 ± 0.8 |  |
| O=C=C1CSC2CN2C1=O | 105.5 ± 0.7 |  |

---

NC1(C(=O)F)CC1=O

| product | barrier (kcal/mol) | kind |
|---|---|---|
| C=C([O-])C(=[NH2+])C(=O)F | 9.7 ± 0.6 | ring opening |
| C=C(N)C(=O)F.[C-]#[O+] | 21.0 ± 0.6 | retro-[2+1] cycloaddition |
| NC(=C=O)CC(=O)F | 25.0 ± 0.6 |  |
| N/C(C=C=O)=C(/O)F | 33.3 ± 0.6 |  |

---

N/C=C1/COCC1=C=O

| product | barrier (kcal/mol) | kind |
|---|---|---|
| N=CC1=C(C=O)COC1 | 33.1 ± 0.6 | [1,5] hydrogen shift |
| O=C1NCC2=C1COC2 | 40.7 ± 0.6 |  |
| N=CC1=C([C]O)COC1 | 44.2 ± 0.6 | [1,6] hydrogen shift |
| Oc1[nH]cc2c1COC2 | 45.8 ± 0.6 |  |
| N=C[C@@]12COC[C@@H]1C2=O | 67.3 ± 0.6 |  |
| C=C(C=O)/C(C=O)=C\N | 71.7 ± 0.7 |  |

---

COC1(O)C=NCS1

| product | barrier (kcal/mol) | kind |
|---|---|---|
| COC(=O)/C=N\CS | 36.5 ± 0.6 |  |
| CO.O=C1C=NCS1 | 39.6 ± 0.6 | loss of methanol |
| C=NC(O)C(=S)OC | 52.1 ± 0.6 |  |
| C=O.OC1=CNCS1 | 57.2 ± 0.6 | loss of formaldehyde |
| COc1cncs1.O | 58.9 ± 0.6 | loss of water |
| C#[N+][CH2-].COC(O)=S | 60.7 ± 0.6 | retro-[3+2] cycloaddition |
| CO.Oc1cncs1 | 63.0 ± 0.6 | loss of methanol |
| CO[C@@]12O[C@@H]1NCS2 | 74.6 ± 0.6 |  |